[1,2] shift of a group: 6 computed examples (electronic energies, gas phase)

barrier, reaction energy in kcal/mol
CC/C(=N/O)N1OCS1 → CCC(=N/O)/N=S1\CO1: 19.1 ± 2.1, -15.4 ± 0.6
OCC#CSN=S → N#SSC#CCO: 26.2 ± 2.1, -6.3 ± 2.1
COC(N)=C=O → COC([O-])=C=[NH2+]: 30.2 ± 0.4, -1.9 ± 0.4
CC(C)(C)C(C)(O)C#[O+] → CC(=[OH+])C(=O)C(C)(C)C: 29.0 ± 0.4, -1.5 ± 0.4
C#CC1=CC([O-])(F)C=CC1=O → C#CC1=C([O-])C=CC(=O)C1F: 5.0 ± 0.8, -3.0 ± 0.8
CCC(=[OH+])[B-](C)(Cl)CC → CCC(O)(CC)B(C)Cl: 9.2 ± 0.6, -11.8 ± 0.6